Easiest reactions found, calculated (electronic energies, gas phase; relative to separate molecules; products apart, ions in contact; closed-shell steps only)

Start: C=C(C#N)CO.N[SiH](N)CO
→ C=C(CO)C(=N)[Si](N)(N)CO: activation energy 277 ± 3 kJ/mol   energy change -62 ± 3 kJ/mol
Start: CC[C@@H](F)[C@@H](N)O
→ CCC(F)C=O.N: activation energy 176 ± 2 kJ/mol   energy change 61 ± 2 kJ/mol
→ CCC(F)C=N.O: activation energy 250 ± 2 kJ/mol   energy change 66 ± 2 kJ/mol
Start: N#C[C@@H]1O[C@@H](F)C1=S
→ N#C[C@@]12O[C@@H](F)[C@@H]1S2: activation energy 217 ± 2 kJ/mol   energy change 12 ± 2 kJ/mol
→ N#C[C@@H]1O[C@@]2(F)S[C@@H]12: activation energy 227 ± 2 kJ/mol   energy change 32 ± 2 kJ/mol
→ N#C[C@@H]1O[C@@]12S[C@@H]2F: activation energy 247 ± 9 kJ/mol   energy change 61 ± 2 kJ/mol
→ FC1OC=C=NC1=S: activation energy 293 ± 2 kJ/mol   energy change 163 ± 2 kJ/mol
Start: FC1C/C1=C\Cl.S=C1COCS1
→ F[C@@H]1C=C1[C@H](Cl)[C@]1(S)COCS1: activation energy 156 ± 4 kJ/mol   energy change -37 ± 4 kJ/mol
Start: CN/C(N)=C(\C)C(C)C
→ C[N-]/C([NH3+])=C(\C)C(C)C: activation energy 234 ± 3 kJ/mol   energy change 204 ± 3 kJ/mol
Start: CCN1CCS1.COC(S)N=S
→ CC[N+]1(S/N=C\[S-])CCS1.CO: activation energy 106 ± 4 kJ/mol   energy change -41 ± 4 kJ/mol
→ CC[N+]1([S-])CCN(C(S)OC)S1: activation energy 170 ± 4 kJ/mol   energy change -129 ± 4 kJ/mol
Start: C=N[C@@]1(Br)C[C@@H](C)ON1C
→ Br.C=NC1=CC(C)ON1C: activation energy 112 ± 3 kJ/mol   energy change 95 ± 3 kJ/mol
→ C=NOC(C)C/C(Br)=N/C: activation energy 222 ± 3 kJ/mol   energy change -3 ± 3 kJ/mol
→ C=NC(Br)(CC(C)O)N=C: activation energy 265 ± 3 kJ/mol   energy change -95 ± 3 kJ/mol
→ C#N.C[C@@H]1C[C@@H](Br)N(C)O1: activation energy 305 ± 3 kJ/mol   energy change 17 ± 3 kJ/mol
→ C=NC1=CC(C)[OH+]N1C.[Br-]: activation energy 350 ± 3 kJ/mol   energy change 241 ± 3 kJ/mol
Start: NC#CC(=O)S.SSCC1CC1
→ NC(=C=C(O)S)SSCC1CC1: activation energy 91 ± 4 kJ/mol   energy change -49 ± 4 kJ/mol
→ NC(=C=C(O)S)C1(CSS)CC1: activation energy 242 ± 4 kJ/mol   energy change -54 ± 4 kJ/mol
Start: C[C@@H](N)[C@@H]1CS1.OC1COC1
→ C[C@@H](N)[C@@H]1CC[C@H](O)COS1: activation energy 368 ± 9 kJ/mol   energy change -142 ± 3 kJ/mol
Start: CCC1=NCC1S
→ C=N/C(=C/S)CC: activation energy 132 ± 2 kJ/mol   energy change -2 ± 2 kJ/mol
→ C=N/C(=C\S)CC: activation energy 189 ± 2 kJ/mol   energy change -1 ± 2 kJ/mol
→ C=CS.CCC#N: activation energy 228 ± 9 kJ/mol   energy change -5 ± 2 kJ/mol
→ CC[C@@]12NC[C@@H]1S2: activation energy 234 ± 2 kJ/mol   energy change 22 ± 2 kJ/mol
→ C/C=C1/NCC1S: activation energy 320 ± 2 kJ/mol   energy change 24 ± 2 kJ/mol
Start: CCC(O)C(=O)/C=N/C
→ CC[C@@H]1O[C@H](NC)C1=O: activation energy 195 ± 3 kJ/mol   energy change 52 ± 3 kJ/mol
→ CC[C@@H]1O[C@@]1(O)/C=N/C: activation energy 236 ± 3 kJ/mol   energy change 66 ± 3 kJ/mol
→ C/C=C/C(=O)/C=N/C.O: activation energy 309 ± 3 kJ/mol   energy change 48 ± 3 kJ/mol
→ CC/C(O)=C(O)/C=N/C: activation energy 329 ± 3 kJ/mol   energy change 6 ± 3 kJ/mol
→ C=N/C=C(/O)C(O)CC: activation energy 383 ± 3 kJ/mol   energy change 40 ± 3 kJ/mol
→ CN[C@@H]1CC[C@@H](O)C1=O: activation energy 400 ± 3 kJ/mol   energy change -32 ± 3 kJ/mol
Start: CC(N)(F)NCBr
→ C=N.CC(=[NH2+])F.[Br-]: activation energy 130 ± 2 kJ/mol   energy change 106 ± 2 kJ/mol
→ CC(=N)NCBr.F: activation energy 139 ± 2 kJ/mol   energy change 38 ± 2 kJ/mol
→ C/C(N)=N\CBr.F: activation energy 143 ± 2 kJ/mol   energy change 46 ± 2 kJ/mol